Computed reactions, easiest found (electronic energies, gas phase; products apart; closed-shell steps only; machine-learned potential, ±0.7 kcal/mol)

C[C@@H]1[C@H](C)[C@@H](O)[C@H](Cl)[C@H]1C
→ CC1=C[C@H](O)[C@@H](C)[C@H]1C.Cl: activation energy 55.3 kcal/mol, reaction energy 18.0 kcal/mol
→ C[C@H]1[C@H](C)C=C(O)[C@H]1C.Cl: activation energy 60.4 kcal/mol, reaction energy 15.5 kcal/mol
→ C[C@@H]1[C@H](C)C=C(Cl)[C@H]1C.O: activation energy 70.4 kcal/mol, reaction energy 13.0 kcal/mol
→ CC1=C[C@H](Cl)[C@@H](C)[C@@H]1C.O: activation energy 75.1 kcal/mol, reaction energy 9.5 kcal/mol
→ CC[C@@H](C)[C@H](C)[C@@H](Cl)C=O: activation energy 86.9 kcal/mol, reaction energy 12.9 kcal/mol
→ C[C@H]([C@H](C)C=O)[C@H](C)CCl: activation energy 90.5 kcal/mol, reaction energy 13.3 kcal/mol

C/N=C(/C)N(C)N
→ C=C(NC)N(C)N: activation energy 58.5 kcal/mol, reaction energy 2.4 kcal/mol

CC(=O)OCC(=C=O)CC(=O)O
→ C=C(CC(=O)O)C(=O)OC(C)=O: activation energy 24.2 kcal/mol, reaction energy -12.5 kcal/mol
→ CC1(O)OCC(=C=O)C=C(O)O1: activation energy 53.6 kcal/mol, reaction energy 32.5 kcal/mol
→ C=C(C=O)COC(C)=O.O=C=O: activation energy 63.5 kcal/mol, reaction energy -6.0 kcal/mol